[1,3] shift of a group: 6 computed examples (gas phase, electronic energies; closed-shell steps only; machine-learned potential)

(reaction energy, barrier; kJ/mol)
C=C(S[SiH2]C)C(C)Cl>>C[SiH2]CC(=S)C(C)Cl  41 ± 2  174 ± 2
N=C=NCCl>>C=NC(=N)Cl  17 ± 1  177 ± 1
F/N=C(\NF)SCl>>FNC(=S)N(F)Cl  113 ± 2  258 ± 9
COCN=C=N>>C=NC(=N)OC  -21 ± 2  224 ± 2
O=CC1=C[C@@H]2C[C@@]1(S)C2>>O=CC1=C(S)C[C@H]2C[C@@H]12  -85 ± 3  155 ± 3
C[BH2-]/[N+](C)=C\C1CC1>>BN(C)C(C)C1CC1  -80 ± 2  194 ± 3